Calculated reactions and barriers (electronic energies, gas phase; relative to separate molecules; products apart, ions in contact; closed-shell steps only)

reactant: C=[C:1]([F:2])[CH2:3]C(C)(CO)SCC
product: C=[C:1]=[CH:3]C(C)(CO)SCC.[FH:2]
bonds: broken C1–F2, C3–H4; formed F2–H4
barrier: 302 ± 3 kJ/mol
reaction energy: 107 ± 3 kJ/mol

reactant: CCSC(C)(CO)[CH2:3][C:2](F)=[CH2:1]
product: CCS[C@](C)(CO)[C@@H:3]1[CH2:1][C@@H:2]1F
bonds: broken C3–H4; formed C1–C3, C2–H4
barrier: 355 ± 3 kJ/mol
reaction energy: 55 ± 3 kJ/mol

reactant: C=C(F)C[C:1](C)(SCC)[CH2:2][OH:3]
product: C=C(F)C[CH:1](C)SCC.[CH2:2]=[O:3]
bonds: broken C1–C2, O3–H4; formed C1–H4
barrier: 443 ± 3 kJ/mol
reaction energy: 89 ± 3 kJ/mol

---

reactant: C1C[C:4]2=[CH:3]NC12.F[C:2]1=C([OH:1])OC1
product: F[C@@:2]1([C@H:3]2N[C@@H]3CC[C@@H:4]32)COC1=[O:1]
bonds: broken O1–H5; formed C2–C3, H5–C4
barrier: -16 ± 4 kJ/mol
reaction energy: -370 ± 4 kJ/mol

reactant: C1C[C:4]2=[CH:3]NC12.F[C:2]1=C([OH:1])OC1
product: F[C@@:2]1([C@:4]23CC[C@H]2N[CH2:3]3)COC1=[O:1]
bonds: broken O1–H5; formed C2–C4, H5–C3
barrier: 19 ± 4 kJ/mol
reaction energy: -373 ± 4 kJ/mol

reactant: C1[C:3]2=[CH:2]N[CH:5]2[CH2:4]1.FC1=C([OH:1])OC1
product: C1[C:3]2([CH2:2][NH+]=[CH:5]2)[CH2:4]1.FC1=C([O-:1])OC1
bonds: broken O1–H6, C4–C5; formed H6–C2, C3–C4
barrier: 123 ± 4 kJ/mol
reaction energy: -24 ± 4 kJ/mol

---

reactant: F[C@@]1(Cl)C[C@H:1]2N[C@@H:2]12
product: FC1(Cl)C[CH:1]=[NH+][CH-:2]1
bonds: broken C1–C2
barrier: 182 ± 9 kJ/mol
reaction energy: -3 ± 2 kJ/mol

reactant: F[C@@]1(Cl)C[C@H:1]2[NH:2][C@@H:3]12
product: FC1(Cl)C[CH2:1][N:2]=[CH:3]1
bonds: broken C1–C3, N2–H4; formed C1–H4
barrier: 266 ± 2 kJ/mol
reaction energy: -137 ± 2 kJ/mol

reactant: F[C@@]1(Cl)[C@@H]2[C@H:2]([CH2:1]1)[NH:3]2
product: F[C@@](Cl)([C@@H]1[CH:2]=[N:3]1)[CH3:1]
bonds: broken C1–C2, N3–H4; formed C1–H4
barrier: 285 ± 9 kJ/mol
reaction energy: 3 ± 2 kJ/mol

reactant: F[C@]1(Cl)[C@H]2[C@@H:2]([CH2:1]1)[NH:3]2
product: F[C@]1(Cl)[C@H]([NH2:3])[CH:2]=[CH:1]1
bonds: broken C1–H4, C2–N3; formed N3–H4
barrier: 286 ± 2 kJ/mol
reaction energy: -41 ± 2 kJ/mol

---

reactant: C[O:1][C:2](C)(C#N)[SH:3]
product: C[C:2](C#N)=[S:3].C[OH:1]
bonds: broken O1–C2, S3–H4; formed O1–H4
barrier: 165 ± 2 kJ/mol
reaction energy: 62 ± 2 kJ/mol

reactant: CO[C:1](C#N)([CH3:2])[SH:3]
product: CO[C:1](C#N)=[CH2:2].[SH2:3]
bonds: broken C1–S3, C2–H4; formed S3–H4
barrier: 247 ± 9 kJ/mol
reaction energy: 73 ± 2 kJ/mol

reactant: C[C:3](S)(C#[N:4])[O:2][CH3:1]
product: C[C:3](S)=C=[NH:4].[CH2:1]=[O:2]
bonds: broken C1–H5, O2–C3; formed N4–H5
barrier: 263 ± 2 kJ/mol
reaction energy: 141 ± 2 kJ/mol

reactant: CO[C:1](C)([SH:2])[C:3]#[N:4]
product: CO[C:1]1(C)[C:3]([SH:2])=[N:4]1
bonds: broken C1–S2; formed C1–N4, S2–C3
barrier: 269 ± 2 kJ/mol
reaction energy: 120 ± 2 kJ/mol

reactant: COC(C)([SH:1])[C:2]#[N:3]
product: COC1(C)[S:1][C:2]1=[NH:3]
bonds: broken S1–H4; formed S1–C2, N3–H4
barrier: 287 ± 2 kJ/mol
reaction energy: 62 ± 2 kJ/mol